Lowest calculated barriers found (gas phase, electronic energies; reactants and products apart)

Reactions of O=C1CNCC(=S)O1
  C=NCC(O)=S.[C-]#[O+]   reaction energy 17.1 ± 0.6 kcal/mol, Ea = 46.5 ± 0.6 kcal/mol  (loss of carbon monoxide)
  O=C1CN2CC2(S)O1   reaction energy 15.9 ± 0.6 kcal/mol, Ea = 51.5 ± 0.6 kcal/mol
  O=C1CNC=C(S)O1   reaction energy 3.2 ± 0.6 kcal/mol, Ea = 60.0 ± 0.6 kcal/mol  ([1,3] hydrogen shift)
  O=C=CNCC(O)=S   reaction energy 23.0 ± 0.6 kcal/mol, Ea = 60.5 ± 0.6 kcal/mol
  O=C(O)CNC=C=S   reaction energy 14.8 ± 0.6 kcal/mol, Ea = 69.0 ± 0.6 kcal/mol
  OC12CN1CC(=S)O2   reaction energy 24.5 ± 0.6 kcal/mol, Ea = 71.7 ± 0.6 kcal/mol
  C=C(S)OC(=O)C=N   reaction energy 17.6 ± 0.6 kcal/mol, Ea = 72.8 ± 0.6 kcal/mol
  C=NCC(=O)OC=S   reaction energy 17.4 ± 0.6 kcal/mol, Ea = 84.0 ± 2.1 kcal/mol

Reactions of C[C@@]1(N)O[C@@]1(F)Cl
  CC(=N)C(O)(F)Cl   reaction energy -16.6 ± 0.5 kcal/mol, Ea = 51.7 ± 0.5 kcal/mol

Reactions of CN(N)CCF.O=C(Br)CCBr
  Br.CN(CCF)NC(=O)CCBr   reaction energy -11.6 ± 0.8 kcal/mol, Ea = 9.5 ± 0.8 kcal/mol
  CCBr.CN(CCF)NC(=O)Br   reaction energy -9.1 ± 0.8 kcal/mol, Ea = 68.7 ± 0.8 kcal/mol

Reactions of NCC(N)(N)C1=CCS1
  C=CC(=S)C(N)(N)CN   reaction energy -1.6 ± 0.6 kcal/mol, Ea = 27.9 ± 0.6 kcal/mol  (ring opening)
  C=N.NC(N)=C1CCS1   reaction energy 19.9 ± 0.6 kcal/mol, Ea = 51.4 ± 0.6 kcal/mol
  N.N=C(CN)C1=CCS1   reaction energy 13.2 ± 0.6 kcal/mol, Ea = 60.7 ± 0.6 kcal/mol  (loss of ammonia)
  C=CC(SCN)=C(N)N   reaction energy -8.9 ± 0.6 kcal/mol, Ea = 83.8 ± 0.6 kcal/mol